Partners for N#CCCC=N: lowest computed barriers found (electronic energies, gas phase; relative to separate molecules; closed-shell steps only; machine-learned potential, ±0.8 kcal/mol)

- acetic acid → CC(=O)OC(N)CCC#N (barrier 8.7 kcal/mol, reaction energy -16.4 kcal/mol)
- methylenetrimethylphosphorane → CP(C)(C)(C)/N=C/CCC#N (barrier 14.2 kcal/mol, reaction energy -6.9 kcal/mol)
- formonitrile oxide → N=CCCc1ncno1 (barrier 17.6 kcal/mol, reaction energy -51.2 kcal/mol)
- aniline → N#CCC[C@H](N)[C@H]1C=CC=CC1=N (barrier 32.8 kcal/mol, reaction energy 8.6 kcal/mol)
- phenol → N#CCC[C@H]1N[C@@]2(O)C=C[C@@H]1C=C2 (barrier 38.7 kcal/mol, reaction energy 12.3 kcal/mol)
- N,N-dimethylvinylamine → CC(/N=C/CCC#N)N(C)C (barrier 42.6 kcal/mol, reaction energy -18.2 kcal/mol)
- ethanol → CCOC(=N)CCC=N (barrier 55.6 kcal/mol, reaction energy -12.0 kcal/mol)